Easiest reactions found, calculated (electronic energies, gas phase; reactants and products apart; from a machine-learned potential)

Reactions of N/C(S)=N\C1=C(O)CN=C1
- N=C(S)/N=C1/C=NCC1O: activation energy 158 ± 3 kJ/mol; ΔE 27 ± 3 kJ/mol
- [NH3+]/C([S-])=N\C1=C(O)CN=C1: activation energy 159 ± 3 kJ/mol; ΔE 94 ± 3 kJ/mol
- N.OC1=C(N=C=S)C=NC1: activation energy 160 ± 3 kJ/mol; ΔE 29 ± 3 kJ/mol
- NC(S)/N=C1/C=NCC1=O: activation energy 206 ± 3 kJ/mol; ΔE 49 ± 3 kJ/mol
- N=C(S)[N-]C1=C(O)C[NH+]=C1: activation energy 286 ± 3 kJ/mol; ΔE 86 ± 3 kJ/mol
- C=NCC(O)=C=NC(=N)S: activation energy 339 ± 3 kJ/mol; ΔE 200 ± 3 kJ/mol
- N/C(S)=N\C1=CNCC1=O: activation energy 401 ± 9 kJ/mol; ΔE -41 ± 3 kJ/mol
Reactions of C#C/C=C/CO.C=C(O)NCl
- C#CCC(CO)CC(=O)NCl: activation energy 89 ± 3 kJ/mol; ΔE -192 ± 3 kJ/mol
- OC[C@@H]1C=C=C[C@@](O)(NCl)C1: activation energy 153 ± 3 kJ/mol; ΔE -71 ± 3 kJ/mol